Lowest calculated barriers found (gas phase, no zero-point energy; products apart; closed-shell steps only; from a machine-learned potential)

CC[C@@]1(C)CSC[C@@H]1CO
→ C=C1CSCC1(C)CC.O: barrier 72.3 ± 0.7 kcal/mol   ΔE 9.7 ± 0.7 kcal/mol
→ C=O.CCC1(C)CCSC1: barrier 93.2 ± 0.7 kcal/mol   ΔE 18.2 ± 0.7 kcal/mol
→ CC(C)[C@@H]1CSC[C@@H]1CO: barrier 131.8 ± 2.1 kcal/mol   ΔE 2.2 ± 0.7 kcal/mol

---

COCCC(C)OS(=O)(=O)O
→ COCCC(C)[OH+]S(=O)(=O)[O-]: barrier 26.0 ± 0.8 kcal/mol   ΔE 10.5 ± 0.8 kcal/mol
→ C/C=C\COC.O=S(=O)(O)O: barrier 43.3 ± 0.8 kcal/mol   ΔE 25.7 ± 0.8 kcal/mol
→ C=CCCOC.O=S(=O)(O)O: barrier 45.4 ± 0.8 kcal/mol   ΔE 25.6 ± 0.8 kcal/mol
→ C=CC(C)OS(=O)(=O)O.CO: barrier 77.8 ± 0.8 kcal/mol   ΔE 23.7 ± 0.8 kcal/mol

---

C/N=N/C(N)(OCO)C(=O)Cl
→ C/N=N/C(N)(O)C(=O)Cl.C=O: barrier 34.3 ± 0.8 kcal/mol   ΔE 14.8 ± 0.8 kcal/mol
→ CN/N=C(\N)C(=O)Cl.O=CO: barrier 41.8 ± 0.8 kcal/mol   ΔE -18.6 ± 0.8 kcal/mol
→ C=NN1[C@](N)(OCO)[C@]1(O)Cl: barrier 54.7 ± 0.8 kcal/mol   ΔE 26.9 ± 0.8 kcal/mol
→ C/N=N/C(=N)C(=O)Cl.OCO: barrier 58.7 ± 0.8 kcal/mol   ΔE 18.4 ± 0.8 kcal/mol